Calculated reaction energies (gas phase, electronic energies; products apart; ±2 kJ/mol)

CC(C)(C)[C:1](F)([CH3:2])[Cl:3]>>CC(C)(C)[C:1](F)=[CH2:2].[ClH:3]
broken C1–Cl3, C2–H4; formed Cl3–H4
ΔE 86 kJ/mol

CC(C)(C)[C:1](Cl)([CH3:2])[F:3]>>CC(C)(C)[C:1](Cl)=[CH2:2].[FH:3]
broken C1–F3, C2–H4; formed F3–H4
ΔE 72 kJ/mol

C[C:2](C)([CH3:1])[C:3](C)(F)[Cl:4]>>C[C:2](C)([C:3](C)(F)[CH3:1])[Cl:4]
broken C1–C2, C3–Cl4; formed C1–C3, C2–Cl4
ΔE -8 kJ/mol

C[C:2](C)([CH3:1])[C:3](C)(Cl)[F:4]>>C[C:2](C)=[C:3](C)Cl.[CH3:1][F:4]
broken C1–C2, C3–F4; formed C1–F4
ΔE 124 kJ/mol

C[C:1](C)(C)[C:2](F)(Cl)[CH3:3]>>C[CH:1](C)C.F[C:2](Cl)=[CH2:3]
broken C1–C2, C3–H4; formed C1–H4
ΔE 137 kJ/mol